Lowest calculated barriers found (gas phase, electronic energies; relative to the pair in contact; products in contact; from a machine-learned potential)

reaction, barrier, reaction energy (kJ/mol)
C=[O+]C.O=CCBr -> C=O.C=[O+]CCBr | 95 ± 2 | 14 ± 2
C=[O+]C.O=CCBr -> C/[O+]=C\CBr.C=O | 220 ± 2 | 27 ± 2
C=[O+]C.O=CCCCl -> C/[O+]=C/CCCl.C=O | 40 ± 2 | -33 ± 2
C[Si](C)(C)CC=O.O=N[O-] -> C[Si](C)(C)/C=C/[O-].O=NO | 61 ± 3 | 58 ± 3
CSCC=O.O=N[O-] -> CS/C=C/[O-].O=NO | 66 ± 2 | 64 ± 2
CSCC=O.O=N[O-] -> CS/C=C\[O-].O=NO | 74 ± 2 | 69 ± 2
CSCC=O.O=N[O-] -> CSC([O-])CON=O | 125 ± 3 | 87 ± 2
CSCC=O.O=N[O-] -> C[S-].O=CCON=O | 141 ± 2 | 106 ± 2
CSCC=O.O=N[O-] -> CON=O.O=CC[S-] | 145 ± 3 | 66 ± 2
CSCC=O.O=N[O-] -> CSCC(=O)[O-].N=O | 195 ± 2 | -58 ± 9
CSCC=O.O=N[O-] -> CSCC([O-])(O)N=O | 237 ± 3 | -2 ± 9
CC=O.O=N[O-] -> CC(=O)[O-].N=O | 172 ± 2 | -69 ± 9
CC=O.O=N[O-] -> CC([O-])(O)N=O | 232 ± 9 | -6 ± 9
CC=O.O=N[O-] -> CN=O.O=C[O-] | 244 ± 2 | -40 ± 2
COC(=O)C(C)=O.O=[N+]=O -> COC(=O)/C(C)=[O+]\[O-].N#[O+] | 169 ± 3 | 141 ± 3
COC(=O)C(C)=O.O=[N+]=O -> C/[O+]=C(\O[O-])C(C)=O.N#[O+] | 169 ± 3 | 149 ± 3
COC(=O)C(C)=O.O=[N+]=O -> C=C(O[N+](=O)[O-])/C(O)=[O+]/C | 175 ± 3 | 33 ± 3
O=CCF.O=[N+]=O -> O=[N+]1OCC(F)O1 | 202 ± 2 | 33 ± 2
O=CCF.O=[N+]=O -> N#[O+].[O-]/[O+]=C\CF | 211 ± 2 | 191 ± 2
O=CCF.O=[N+]=O -> CC#[O+].O=[N+]([O-])F | 315 ± 2 | 0 ± 2
COCC=O.O=[N+]=O -> C/[O+]=C/CO[N+](=O)[O-] | 84 ± 2 | -5 ± 2
COCC=O.O=[N+]=O -> C/[O+]=C/C=O.O=[NH+][O-] | 90 ± 2 | -77 ± 2
COCC=O.O=[N+]=O -> C[OH+]CC(=O)[N+](=O)[O-] | 185 ± 3 | -113 ± 2